Calculated reactions and barriers (gas phase, no zero-point energy; products apart)

C=C[C:1]1(C)N[CH2:2]1 → C=C[C-:1](C)[NH+]=[CH2:2] (ring opening): broken C1-C2; barrier 169 ± 2 kJ/mol, ΔE 49 ± 2 kJ/mol

C[C:2]1(C=[CH2:1])[CH2:3][NH:4]1 → C/[C:2](=C/[CH3:1])[CH:3]=[NH:4] (rearrangement): broken C2-N4, C3-H5; formed C1-H5; barrier 254 ± 9 kJ/mol, ΔE -83 ± 2 kJ/mol

C=C[C:1]1([CH3:2])C[NH:3]1 → C=C[C:1](C[NH2:3])=[CH2:2] (rearrangement): broken C1-N3, C2-H4; formed N3-H4; barrier 267 ± 2 kJ/mol, ΔE -46 ± 2 kJ/mol

---

COC[C:1]1([S:2]C#[N:3])OCC[CH2:4]1 → C(=[S:2])=[NH:3].COC[C:1]1=[CH:4]CCO1 (fragmentation): broken C1-S2, C4-H5; formed N3-H5; barrier 134 ± 3 kJ/mol, ΔE 75 ± 3 kJ/mol

COC[C:1]1([S:2]C#[N:3])CC[CH2:4][O:5]1 → COC[C:1](CC[CH2:4][N:3]=C=[S:2])=[O:5] (rearrangement): broken C1-S2, C4-O5; formed N3-C4; barrier 263 ± 3 kJ/mol, ΔE -21 ± 3 kJ/mol

COC[C:1]1([S:2]C#N)OCC[CH2:3]1 → COC[C@H:1]1OCC[C@H:3]1[S:2]C#N (rearrangement): broken C1-S2, C3-H4; formed C1-H4, S2-C3; barrier 283 ± 3 kJ/mol, ΔE 25 ± 3 kJ/mol

COC[C:1]1(SC#N)[CH2:2]CC[O:3]1 → COC/[C:1](SC#N)=[CH:2]/CC[OH:3] (rearrangement): broken C1-O3, C2-H4; formed O3-H4; barrier 382 ± 3 kJ/mol, ΔE 60 ± 3 kJ/mol

COCC1(S[C:1]#[N:2])OCC[CH2:3]1 → COC[C@]12OCC[C@H:3]1[C:1](=[NH:2])S2 (rearrangement): broken C3-H4; formed C1-C3, N2-H4; barrier 402 ± 4 kJ/mol, ΔE 14 ± 3 kJ/mol

---

CO[C@@:1]([C@@](C)(N)O)([CH3:2])[Cl:3] → CO[C:1](C(C)(N)O)=[CH2:2].[ClH:3] (loss of hydrogen chloride): broken C1-Cl3, C2-H4; formed Cl3-H4; barrier 130 ± 3 kJ/mol, ΔE 82 ± 3 kJ/mol

CO[C@](C)(Cl)[C@:1](C)([NH2:2])[OH:3] → COC(C)(Cl)[C:1](C)=[O:3].[NH3:2] (loss of ammonia): broken C1-N2, O3-H4; formed N2-H4; barrier 178 ± 3 kJ/mol, ΔE 43 ± 3 kJ/mol

CO[C@](C)(Cl)[C@:1](C)([NH2:2])[OH:3] → COC(C)(Cl)[C:1](C)=[NH:2].[OH2:3] (loss of water): broken C1-O3, N2-H4; formed O3-H4; barrier 247 ± 3 kJ/mol, ΔE 58 ± 3 kJ/mol

CO[C@@](C)(Cl)[C@:1](N)([CH3:2])[OH:3] → COC(C)(Cl)[C:1](N)=[CH2:2].[OH2:3] (loss of water): broken C1-O3, C2-H4; formed O3-H4; barrier 274 ± 3 kJ/mol, ΔE 81 ± 3 kJ/mol

C[C@](N)(O)[C@:2](Cl)([O:1]C)[CH3:3] → CC(N)(O)[C:2](Cl)=[CH2:3].C[OH:1] (loss of methanol): broken O1-C2, C3-H4; formed O1-H4; barrier 310 ± 3 kJ/mol, ΔE 101 ± 3 kJ/mol

---

C=C[C@@](N)(CC)[C:1]([C@@H](C)[SH:3])=[S:2] → C=C[C@@](N)(CC)[C@:1]1([SH:2])[C@@H](C)[S:3]1 (rearrangement): broken S3-H4; formed C1-S3, S2-H4; barrier 144 ± 3 kJ/mol, ΔE -4 ± 3 kJ/mol

CC[C@@:3](N)(C([C@@H](C)S)=[S:4])[CH:2]=[CH2:1] → CC/[C:3](N)=C(/C(C)S)[SH:4].[CH:1]#[CH:2] (loss of acetylene): broken C1-H5, C2-C3; formed S4-H5; barrier 249 ± 3 kJ/mol, ΔE 145 ± 3 kJ/mol

C=C[C@:1](CC)([NH2:2])[C:3](=S)[C@@H](C)S → C=C[C:1](CC)=[NH:2].CC(S)[CH:3]=S (fragmentation): broken C1-C3, N2-H4; formed C3-H4; barrier 310 ± 9 kJ/mol, ΔE 63 ± 3 kJ/mol

CC[C@@](N)(C(=S)[C@H](S)[CH3:3])[CH:2]=[CH2:1] → CC[C@@]1(N)C(=S)[C@H](S)[CH2:3][CH2:1][CH2:2]1 (rearrangement): broken C3-H4; formed C1-C3, C2-H4; barrier 443 ± 3 kJ/mol, ΔE -92 ± 3 kJ/mol